Easiest reactions found, calculated (gas phase, no zero-point energy; relative to separate molecules; from a machine-learned potential)

**C=COC.CC=N**
  C=CNC(C)OC   barrier 38 ± 1 kcal/mol, ΔE = -18 ± 1 kcal/mol  (addition)
  C=CNCCOC   barrier 48 ± 1 kcal/mol, ΔE = -11 ± 1 kcal/mol  (addition)
  C/C=N/C(C)OC   barrier 52 ± 1 kcal/mol, ΔE = -23 ± 1 kcal/mol  (addition)
  C/C=N\CCOC   barrier 57 ± 1 kcal/mol, ΔE = -14 ± 1 kcal/mol  (addition)
  COCCC(C)=N   barrier 61 ± 2 kcal/mol, ΔE = -24 ± 1 kcal/mol  (addition)
  CO[C]CC(C)N   barrier 63 ± 1 kcal/mol, ΔE = 23 ± 1 kcal/mol  (addition)
  C=COC(C)NC   barrier 77 ± 1 kcal/mol, ΔE = -19 ± 1 kcal/mol
  CNC(C)CC=O   barrier 77 ± 1 kcal/mol, ΔE = -30 ± 1 kcal/mol